Easiest reactions found, calculated (gas phase, electronic energies; relative to separate molecules; products apart, ions in contact; closed-shell steps only)

C=C/C(Cl)=C(/F)C(S)CN
- NC[C@H](S)[C@]1(F)CC=C1Cl: barrier 163 ± 3 kJ/mol   energy change 19 ± 3 kJ/mol  (ring closure (ring of 4))
- C/C=C(Cl)\C(F)=C(\S)CN: barrier 173 ± 3 kJ/mol   energy change -11 ± 3 kJ/mol  ([1,5] hydrogen shift)
- NC/C=C(F)/C(Cl)=C\CS: barrier 181 ± 3 kJ/mol   energy change 3 ± 3 kJ/mol  ([1,5] shift of a group)
- NC[C@H]1SCC=C(Cl)[C@@H]1F: barrier 231 ± 9 kJ/mol   energy change -77 ± 3 kJ/mol
- C/C=C(\Cl)[C@]1(F)S[C@@H]1CN: barrier 244 ± 3 kJ/mol   energy change -10 ± 3 kJ/mol
- C=CC(Cl)/C(F)=C\S.C=N: barrier 247 ± 3 kJ/mol   energy change 113 ± 3 kJ/mol
- NCC1SCCC(Cl)=C1F: barrier 253 ± 3 kJ/mol   energy change -80 ± 3 kJ/mol

C=CC/N=C/P.CC/C=C(\N)O
- CCC(CCC/N=C/P)C(=N)O: barrier 134 ± 4 kJ/mol   energy change -162 ± 4 kJ/mol  (addition)

COC/C(O)=N\S
- COCC(=O)NS: barrier 148 ± 2 kJ/mol   energy change -41 ± 2 kJ/mol  ([1,3] hydrogen shift)
- C=C(O)NS.C=O: barrier 273 ± 2 kJ/mol   energy change 82 ± 2 kJ/mol  (loss of formaldehyde)
- COC.O=C=NS: barrier 371 ± 2 kJ/mol   energy change 44 ± 2 kJ/mol

S=C1OC1(Cl)OC1C=C1
- O=C1SC1(Cl)OC1C=C1: barrier 15 ± 3 kJ/mol   energy change -55 ± 3 kJ/mol  ([1,3] shift of a group)
- O=C(OC1C=C1)C(=S)Cl: barrier 93 ± 3 kJ/mol   energy change -137 ± 3 kJ/mol

C=C(S)C1OCC1=O
- O[C@]12CO[C@H]1C(=S)C2: barrier 200 ± 2 kJ/mol   energy change 70 ± 2 kJ/mol
- C=C(S)C=C=O.C=O: barrier 203 ± 9 kJ/mol   energy change 51 ± 2 kJ/mol  (retro-[2+2] cycloaddition)
- C=C(S)C=O.C=C=O: barrier 232 ± 9 kJ/mol   energy change 9 ± 2 kJ/mol  (retro-[2+2] cycloaddition)
- CC(=S)C1OCC1=O: barrier 238 ± 2 kJ/mol   energy change -10 ± 2 kJ/mol  ([1,3] hydrogen shift)
- C=C1SC1OCC=O: barrier 266 ± 2 kJ/mol   energy change 42 ± 2 kJ/mol
- C/C(S)=C\OC=C=O: barrier 279 ± 2 kJ/mol   energy change 59 ± 2 kJ/mol
- C=C(S)C1OC=C1O: barrier 339 ± 2 kJ/mol   energy change 85 ± 2 kJ/mol
- C=C(S)C=O.[C]1CO1: barrier 345 ± 2 kJ/mol   energy change 267 ± 2 kJ/mol

C=C(NC)C(C)=C(C)C
- C/N=C(/C)C(C)=C(C)C: barrier 252 ± 3 kJ/mol   energy change -15 ± 3 kJ/mol  ([1,3] hydrogen shift)
- C=[NH+][C-](C)C(C)=C(C)C: barrier 322 ± 3 kJ/mol   energy change 107 ± 3 kJ/mol  ([1,4] hydrogen shift)
- CNC1=C(C)C(C)CC1: barrier 429 ± 3 kJ/mol   energy change -61 ± 3 kJ/mol

C=C(C)C/C(O)=[O+]\C
- C=C(C)CC(=O)[OH+]C: barrier 197 ± 1 kJ/mol   energy change 84 ± 1 kJ/mol  ([1,3] hydrogen shift)
- C=C(C)CC#[O+].CO: barrier 203 ± 1 kJ/mol   energy change 86 ± 1 kJ/mol  (loss of methanol)

CP/C(C)=N/C(C)(N)BN
- C=C([N-]C(C)([NH3+])BN)PC: barrier 168 ± 3 kJ/mol   energy change 165 ± 3 kJ/mol  ([1,5] hydrogen shift)
- CC(=N)BN.CPC(C)=N: barrier 213 ± 3 kJ/mol   energy change 48 ± 3 kJ/mol
- C.C=C(/N=C(/N)BN)PC: barrier 274 ± 3 kJ/mol   energy change 29 ± 3 kJ/mol  (loss of methane)